Isomers by computed energy, eV (gas phase, electronic energies; best shapes found)

C[C@@H]1CSC[C@H]1C=O < C[C@@H]1CSC[C@@H]1C=O < C=C1[C@@H](C)CS[C@@H]1O < CC1CSC/C1=C/O < C=C(C=O)C(C)CS < CC(CS)C1=COC1
0.00, 0.06 ± 0.02, 0.38 ± 0.02, 0.39 ± 0.03, 0.66 ± 0.02, 1.85 ± 0.02

---

C[C@@]12CCC[C@]1(C)C(=O)O2 < C=C1CCCC(C)OC1=O < C=CCCCC(=C)C(=O)O < C=C(C=O)CCCC(C)=O < C=CC(C)OC(=O)C(=C)C < CC(=O)CCCC(C)=C=O < CC1CCCC2=C(OC2)O1
0.00, 0.61 ± 0.02, 0.92 ± 0.02, 1.07 ± 0.02, 1.13 ± 0.02, 1.23 ± 0.02, 2.13 ± 0.02

---

Nc1ccc2c(c1)CN=C(O)C2 < C=NC(=O)Cc1ccc(N)cc1 < C=NC(=O)CC1=CCC(=N)C=C1 < NC1=CC=C2CC3=NC[C@@H]1[C@@H]2O3
0.00, 0.85 ± 0.04, 2.04 ± 0.04, 3.15 ± 0.04

---

O=C1CN(O)OC=N1 < C=NC(=O)C[N+](=O)[O-] < C=NC(=O)CON=O < C=[N+]([O-])OCN=C=O < C=NC(=O)/C=[N+](/[O-])O < C=NC(=O)O[N+](=C)[O-] < C#[N+]C(=O)CN([O-])O
0.00, 0.21 ± 0.02, 0.25 ± 0.02, 0.33 ± 0.02, 0.40 ± 0.02, 0.78 ± 0.02, 2.77 ± 0.09